Loss of hydrogen cyanide, calculated (gas phase, electronic energies; products apart; closed-shell steps only; ±0.6 kcal/mol)

reaction energy, barrier in kcal/mol
N=CC/N=N\C(O)Cl>>C#N.C=NNC(O)Cl  -1.8  40.4
C=CC(C)(C#CC)N=C>>C#N.C=CC(C)=C=CC  -1.3  41.2
C#CN(N=C)C(=O)C(C)S>>C#C/N=C(/O)C(C)S.C#N  -8.4  47.3
C=NC(C)(C#N)N=O>>C#N.CC(=C=N)N=O  17.1  51.9
C#CN(N=C)C(=O)C(C)S>>C#N.C=C=NC(=O)C(C)S  -20.7  36.5
OB1C=NOCC1>>C#N.OB1CCO1  -37.1  33.3
C=NC1(C)N=C(CC)OP1>>C#N.CCC1N=C(C)PO1  9.8  50.9
CC1SC(=S)O/C1=C\OC=N>>C#N.C[C@H]1SC(=S)O[C@@H]1C=O  2.5  43.5
CCC(C)COC=N>>C#N.CCC(C)CO  14.8  67.7
C=NCC(=O)S>>C#N.C=C(O)S  18.0  56.3
C=C(C)/C(C)=N\C=N>>C#N.C=C(C)C(C)=N  5.7  58.9
C=CC(C)(C#CC)N=C>>C#N.CC#C/C(C)=C\C  -4.8  40.8